Isomers, calculated energies in eV (gas phase, no zero-point energy; best shapes found; machine-learned potential)

| isomer | energy |
|---|---|
| CN1CCC(=O)SC1 | 0.00 |
| C=NCSC(=O)CC | 0.33 ± 0.02 |
| C=NCCC(=S)OC | 0.89 ± 0.02 |
| C=NCSC(=C)OC | 1.66 ± 0.02 |

---

| isomer | energy |
|---|---|
| CC(CCc1ccco1)P(C)Cl | 0.00 |
| CP(C)C(Cl)CCc1ccco1 | 0.63 ± 0.04 |
| CP(C)C(Cl)C/C=C1/C=CCO1 | 1.23 ± 0.04 |

---

| isomer | energy |
|---|---|
| CC1(C)CC(S)C[SiH2]1 | 0.00 |
| C[SiH2]C(C)(C)C1CS1 | 0.39 ± 0.02 |
| C[SiH2]C(C)(C)/C=C/S | 0.50 ± 0.02 |
| C[SiH2]C(C)(C)CC=S | 0.56 ± 0.02 |

---

| isomer | energy |
|---|---|
| CC(C)(C)CCC(Cl)CC#N | 0.00 |
| CC(C)(C)[C@@H]1C[C@@H](Cl)CC1=N | 0.03 ± 0.03 |
| CC(C)(C)CCC(Cl)C=C=N | 1.14 ± 0.03 |

---

| isomer | energy |
|---|---|
| C=CCC([O-])c1ccc(OC)cc1 | 0.00 |
| C=C[CH-]C(O)c1ccc(OC)cc1 | 0.34 ± 0.02 |
| C=CC[C-](O)c1ccc(OC)cc1 | 0.83 ± 0.02 |
| COc1ccc(C2C[CH-]CO2)cc1 | 0.99 ± 0.02 |

---

| isomer | energy |
|---|---|
| CCC(C)(F)Cl | 0.00 |
| CC(Cl)CCF | 0.21 ± 0.02 |
| CCC(F)CCl | 0.22 ± 0.02 |
| CCC(Cl)CF | 0.27 ± 0.02 |

---

| isomer | energy |
|---|---|
| N/C([O-])=C1/C[N+]1=O | 0.00 |
| O=C([NH2+][O-])C1=NC1 | 1.38 ± 0.02 |
| NON1CC1=C=O | 2.28 ± 0.02 |

---

| isomer | energy |
|---|---|
| CSN1OC(=O)CCC1C | 0.00 |
| C/[S+]=N\C(C)C/C=C(/[O-])O | 0.66 ± 0.09 |
| CSN(O)C(C)CC=C=O | 1.31 ± 0.03 |
| [CH2-][S+]1C(C=O)CC(C)N1O | 2.34 ± 0.03 |

---

| isomer | energy |
|---|---|
| C=CC=C=NC | 0.00 |
| C#C/C(C)=N/C | 0.39 ± 0.02 |
| CC=C=C=NC | 0.60 ± 0.02 |
| C=CC#CNC | 0.62 ± 0.02 |
| C=N[C]/C=C/C | 0.83 ± 0.02 |

---

| isomer | energy |
|---|---|
| C[C@H]1CSO[C@@H]1C | 0.00 |
| C[C@@H](O)[C@@H](C)C=S | 0.02 ± 0.02 |
| C/C(=C/S)C(C)O | 0.05 ± 0.02 |
| C[C@@H]1[C@@H](C)O[C@@H]1S | 0.32 ± 0.02 |